Retro-[4+2] cycloaddition, calculated (electronic energies, gas phase; products apart; closed-shell steps only; ±0.6 kcal/mol)

barrier, reaction energy in kcal/mol
CN1COC=CC1(C)S → C/C(S)=C\C=O.C=NC: 35.7, 20.2
C[C@@]12CC[C@@H](C=N1)S2 → C=C.Cc1nccs1: 42.0, 13.6
CC1=CCC(CON)=NO1 → C=CC(C)=O.N#CCON: 24.4, -15.3
CC1CONC=C1O → C/C=C(\O)C=N.C=O: 22.1, -9.7
C[C@@]12N=C[C@@H](CO1)O2 → C=O.Cc1ncco1: 24.6, 3.6
CC1=N[C@@H](C)OC(=S)[C@@H]1C → C/C=C(C)\N=C\C.O=C=S: 39.3, 2.7
N#CC1ON=C(Cl)NO1 → N#CC=O.N=C(Cl)N=O: 29.8, -4.2
CN1C=C(N)OCO1 → C/N=C/C(N)=O.C=O: 8.7, -36.9
ClC1=NCNCO1 → C=N.C=NC(=O)Cl: 28.6, 24.9
CC#C[SiH]1CSC=C=C1CCl → C=[SiH]C#CC.S=CC#CCCl: 62.9, 62.1